Computed reactions and their energies (gas phase, no zero-point energy; products apart; closed-shell steps only; from a machine-learned potential, ±0.02 eV)

# O=C1CCC(B(O)O)N1

| product | reaction energy (eV) | kind |
|---|---|---|
| NC1CCC(=O)OB1O | 0.37 |  |
| OB1O[C@]2(O)CC[C@H]1N2 | 0.93 |  |
| OB(O)C1CCC(O)=N1 | 0.36 | [1,3] hydrogen shift |
| OB(O)O[C@]12CC[C@H]1N2 | 1.18 |  |
| OB(O)C1CC=C(O)N1 | 1.05 | [1,3] hydrogen shift |
| N=C(CCC=O)B(O)O | 1.10 |  |
| CCC(N=C=O)B(O)O | 0.52 |  |

# O[Si@H]1NCC[C@@H]1Cl

| product | reaction energy (eV) | kind |
|---|---|---|
| Cl.O[SiH]1C=CCN1 | 0.61 | loss of hydrogen chloride |
| O[C@@H]1CCN[Si@H]1Cl | 0.40 |  |
| O[Si@@H]1C[C@@H](Cl)CN1 | -0.05 |  |
| O=[SiH]NCCCCl | 1.14 |  |
| O[Si]1(Cl)CCCN1 | -1.81 |  |
| O[Si@H]1NC[C@@H]1CCl | 0.69 |  |
| NC/C=C\[SiH](O)Cl | -0.17 |  |
| C=N[Si@H](O)[C@H](C)Cl | 0.85 |  |